Easiest reactions found, calculated (electronic energies, gas phase; products apart; machine-learned potential)

reactant: C/C(N=N)=C(\C)OCS
product: C=S.CC(=O)C(C)N=N
reaction energy: +35 ± 3 kJ/mol
barrier: 162 ± 3 kJ/mol

reactant: C/C(N=N)=C(\C)OCS
product: CC(=[N+]=[N-])C(C)OCS
reaction energy: -12 ± 3 kJ/mol
barrier: 194 ± 3 kJ/mol

reactant: C/C(N=N)=C(\C)OCS
product: CC(=O)/C(C)=N\NCS
reaction energy: -100 ± 3 kJ/mol
barrier: 213 ± 3 kJ/mol

reactant: C/C(N=N)=C(\C)OCS
product: C/C(O)=C(\C)N=N.C=S
reaction energy: +70 ± 3 kJ/mol
barrier: 214 ± 3 kJ/mol

reactant: C/C(N=N)=C(\C)OCS
product: CC(=[N+]=N)C(C)OC[S-]
reaction energy: +170 ± 9 kJ/mol
barrier: 243 ± 9 kJ/mol

reactant: C/C(N=N)=C(\C)OCS
product: C/C=C(/C)OCS.N#N
reaction energy: -205 ± 3 kJ/mol
barrier: 254 ± 3 kJ/mol